Calculated barriers (gas phase, no zero-point energy; relative to separate molecules; closed-shell steps only; from a machine-learned potential)

{"reactant": "NC[C@@H]1CO[C@@H](Cl)C1", "reactions_kj_mol": [{"product": "Cl.NCC1C=COC1", "barrier": 160, "error": 2, "type": "loss of hydrogen chloride"}, {"product": "NCC(CCl)CC=O", "barrier": 292, "error": 2}, {"product": "C=C1COC(Cl)C1.N", "barrier": 298, "error": 2, "type": "loss of ammonia"}, {"product": "C=C(CN)CC(O)Cl", "barrier": 368, "error": 2}, {"product": "NCC(/C=C\\Cl)CO", "barrier": 372, "error": 2}, {"product": "CC(CN)CC(=O)Cl", "barrier": 382, "error": 9}]}

---

{"reactant": "COC(Br)SS.NC1=NCCC1", "reactions_kj_mol": [{"product": "CCCN=C=N.COC(Br)SS", "barrier": 293, "error": 4}]}

---

{"reactant": "CC#CNNC.C[C@@H]1C[C@]1(N)S", "reactions_kj_mol": [{"product": "CNN[C][C@H](C)N[C@]1(S)C[C@H]1C", "barrier": 217, "error": 9, "type": "addition"}]}

---

{"reactant": "CN(O)/C=C/O", "reactions_kj_mol": [{"product": "C/[N+]([O-])=C/CO", "barrier": 133, "error": 2, "type": "[1,4] hydrogen shift"}, {"product": "C/N=C/C=O.O", "barrier": 220, "error": 9, "type": "loss of water"}, {"product": "CN(O)CC=O", "barrier": 256, "error": 2, "type": "[1,3] hydrogen shift"}, {"product": "C#CN(C)O.O", "barrier": 330, "error": 2, "type": "loss of water"}]}

---

{"reactant": "CC(C)(S)C1(C)OP1", "reactions_kj_mol": [{"product": "C/C(=[PH+]\\[O-])C(C)(C)S", "barrier": 180, "error": 9, "type": "ring opening"}, {"product": "CC(C)=C(C)OPS", "barrier": 207, "error": 2}, {"product": "C=C(PO)C(C)(C)S", "barrier": 229, "error": 2}, {"product": "C=C(C)C1(C)OP1.S", "barrier": 265, "error": 2, "type": "loss of hydrogen sulfide"}]}

---

{"reactant": "ClC1C=C[C]O1.F/C=C(\\F)CCl", "reactions_kj_mol": [{"product": "F/C=C(\\F)[C@@H](Cl)[C@H]1C=C[C@H](Cl)O1", "barrier": 54, "error": 4, "type": "addition"}]}

---

{"reactant": "C#CC(C)(PC)C(C)=N", "reactions_kj_mol": [{"product": "C=C=C(C)PC.CC#N", "barrier": 174, "error": 3}, {"product": "C=C=C(C)C(C)=N.C=P", "barrier": 183, "error": 3}, {"product": "C#CC(C)=[PH2]C.CC#N", "barrier": 239, "error": 3}, {"product": "C#CC(=C)C(C)=N.CP", "barrier": 240, "error": 9}, {"product": "C#C[C@@]1(C)[C@@H](C)NP1C", "barrier": 280, "error": 9}, {"product": "C=C=C(C)PC.C=C=N", "barrier": 297, "error": 3}, {"product": "C=C1N=C(C)C1(C)PC", "barrier": 365, "error": 3}, {"product": "C#CC(C)PC.CC#N", "barrier": 375, "error": 3}, {"product": "C.C#CC(C)(C#N)PC", "barrier": 423, "error": 3, "type": "loss of methane"}]}

---

{"reactant": "C[C@@]1(S)SC[C@H]1F", "reactions_kj_mol": [{"product": "CC(=S)C(F)CS", "barrier": 169, "error": 2}, {"product": "CC(=S)SCCF", "barrier": 320, "error": 2}]}

---

{"reactant": "COC1C=C=NN1", "reactions_kj_mol": [{"product": "CO[C@@H]1N[C@@H]1C#N", "barrier": 68, "error": 9, "type": "[1,3] shift of a group"}, {"product": "COC(=N)CC#N", "barrier": 75, "error": 9}, {"product": "C[O-].c1cc[nH][n+]#1", "barrier": 88, "error": 9, "type": "dissociation"}, {"product": "C#C[N-]/[NH+]=C/OC", "barrier": 124, "error": 9, "type": "ring opening"}, {"product": "COC(C#N)C=N", "barrier": 132, "error": 9}]}

---

{"reactant": "NOC(N)O.O=c1ccc(=O)so1", "reactions_kj_mol": [{"product": "NO[C@@H](O)N[C@@]1(O)C=CC(=O)SO1", "barrier": 141, "error": 4, "type": "addition"}, {"product": "NO[C@@H](O)N[C@@H]1C=C(O)OSC1=O", "barrier": 242, "error": 4, "type": "addition"}]}

---

{"reactant": "C=C1CC(C)(C)CPCC1C", "reactions_kj_mol": [{"product": "C=PCC(C)(C)C[C@@H]1C[C@H]1C", "barrier": 314, "error": 3}, {"product": "C[C@@H]1CPC[C@@]2(C)CC[C@H]1C2", "barrier": 458, "error": 3}, {"product": "C.C=C1CC(C)=CPCC1C", "barrier": 470, "error": 3, "type": "loss of methane"}, {"product": "C=CCC(C)(C)CP/C=C/C", "barrier": 484, "error": 3}]}

---

{"reactant": "C=C/C(=C\\N)CF", "reactions_kj_mol": [{"product": "C/C=C(\\C=N)CF", "barrier": 130, "error": 2, "type": "[1,5] hydrogen shift"}, {"product": "C/C=C(/C=N)CF", "barrier": 270, "error": 2, "type": "[1,5] hydrogen shift"}, {"product": "C/C=C1/[C@@H](N)[C@@H]1F", "barrier": 290, "error": 2}, {"product": "C=CC(C=N)CF", "barrier": 290, "error": 2, "type": "[1,3] hydrogen shift"}]}